Hydrogen transfer between molecules, calculated reaction energy and barrier (gas phase, electronic energies; relative to the pair in contact; products in contact)

reaction energy, barrier in kcal/mol
Nc1ccccc1.[OH-]>>Nc1cc[c-]cc1.O  5.7 ± 0.6  6.6 ± 0.6
CS(=O)(=O)c1ccccc1.C[O-]>>CO.CS(=O)([O-])=C1C=C=CC=C1  11.3 ± 0.9  12.2 ± 0.8
C=[NH2+].ClCc1ccccc1>>CN.Cl[CH+]c1ccccc1  20.8 ± 0.7  25.9 ± 0.8
N#Cc1ccc(-c2ccccc2)cc1.[OH-]>>N#Cc1[c-]cc(-c2ccccc2)cc1.O  3.6 ± 1.1  8.8 ± 1.1
[OH-].c1ccc(-c2ccccc2)cc1>>O.[c-]1ccc(-c2ccccc2)cc1  9.7 ± 0.6  11.2 ± 0.6
CS(=O)(=O)c1ccccc1.[CH2-]C#N>>C=S(=O)([O-])c1ccccc1.CC#N  -3.3 ± 0.9  11.7 ± 0.9
CS(=O)(=O)c1ccccc1.C[O-]>>CO.CS(=O)(=O)c1[c-]cccc1  4.4 ± 0.8  5.6 ± 0.8
CC(=O)Oc1ccccc1.[OH-]>>CC(=O)Oc1[c-]cccc1.O  3.9 ± 0.4  6.5 ± 0.5
C=C(C)c1ccccc1.[OH-]>>O.[CH-]=C(C)c1ccccc1  8.9 ± 0.4  9.8 ± 0.4
Brc1ccccc1.C[O-]>>Brc1c[c-]ccc1.CO  3.2 ± 0.6  3.9 ± 0.6
CC(=O)Oc1ccccc1.[OH-]>>CC(=O)Oc1cc[c-]cc1.O  12.3 ± 0.5  13.7 ± 0.5
Brc1ccccc1.[OH3+]>>BrC1=C[CH+]C=CC1.O  2.6 ± 0.6  5.9 ± 0.6
CC#[O+].Sc1ccccc1>>C=C=O.[SH+]=C1C=CCC=C1  17.6 ± 0.7  23.7 ± 0.8
[NH4+].c1ccc(-c2cccs2)cc1>>C1=C[S+]=C(c2ccccc2)C1.N  14.8 ± 0.9  17.4 ± 0.9
Fc1ccccc1.[OH3+]>>FC1=C[CH+]C=CC1.O  -0.2 ± 0.6  4.1 ± 0.6
[NH4+].c1ccc(-c2ccco2)cc1>>C1=CC(c2ccccc2)=[O+]C1.N  4.3 ± 0.8  14.1 ± 0.8
CCc1ccccc1.[OH-]>>CCc1cc[c-]cc1.O  10.1 ± 0.4  11.1 ± 0.4
C=[NH2+].Nc1ccccc1>>C=N.[NH2+]=C1C=CCC=C1  16.3 ± 0.7  21.1 ± 0.7
C[O-].N#Cc1ccccc1>>CO.N#Cc1c[c-]ccc1  3.9 ± 0.7  4.7 ± 0.7
CC(=O)Cc1ccccc1.C[O-]>>C/C([O-])=C\c1ccccc1.CO  -12.8 ± 0.5  6.4 ± 0.5
[OH-].c1ccccc1>>O.[c-]1ccccc1  5.4 ± 0.3  6.3 ± 0.3
CC(=O)Oc1ccccc1.[OH-]>>CC(=O)Oc1c[c-]ccc1.O  10.7 ± 0.5  12.3 ± 0.5